Isomers, calculated energies in kcal/mol (electronic energies, gas phase; best shapes found; from a machine-learned potential)

C[C@@H]1[C@@H]2C=C(N)[C@H]1CS2 < C[C@@H]1C=C[C@@]2(N)SC[C@@H]12 < C=CC1CC(N)=CCS1 < C[C@@H]1C=C[C@H](N)[C@H]1C=S
0.0, 8.0 ± 0.6, 11.4 ± 0.6, 15.7 ± 0.6

---

CC(C)COC=O < CC1(C)COCO1 < COC(C)(C)C=O < CC(C)=COCO < C=C(C)COCO
0.0, 15.0 ± 0.3, 21.0 ± 0.3, 22.9 ± 0.3, 26.6 ± 0.3

---

C[C@@H](CS)[C@H]1C[C@H](C)N(C)C1 < C=C(C)N(C)CCC(C)CS < C=C([CH2-])[NH+](C)CCC(C)CS
0.0, 13.4 ± 0.8, 70.0 ± 0.8

---

CP1NC1C#N < CPC(=N)C#N < C=PC(N)C#N < C/P=[NH+]\[CH-]C#N
0.0, 1.9 ± 0.4, 8.2 ± 0.4, 9.4 ± 0.5